Lowest calculated barriers found (gas phase, no zero-point energy; reactants and products apart; closed-shell steps only; from a machine-learned potential)

reactant: C=C(C)C(=C)F.FC1=C(Cl)OC1
product: CC1=C(F)C[C@@]2(F)CO[C@@]2(Cl)C1
barrier: 21 ± 1 kcal/mol
reaction energy: -64 ± 1 kcal/mol

reactant: C=C(C)C(=C)F.FC1=C(Cl)OC1
product: CC1=C(F)C[C@@]2(Cl)OC[C@@]2(F)C1
barrier: 22 ± 1 kcal/mol
reaction energy: -64 ± 1 kcal/mol

reactant: C=C(C)C(=C)F.FC1=C(Cl)OC1
product: C=C(C)[C@@](C)(F)[C@]1(Cl)OC=C1F
barrier: 40 ± 1 kcal/mol
reaction energy: -24 ± 1 kcal/mol

---

reactant: C=C(O)/C(C)=N/C=O
product: C=C(O)C(=C)/N=C\O
barrier: 32 ± 1 kcal/mol
reaction energy: 11 ± 1 kcal/mol

reactant: C=C(O)/C(C)=N/C=O
product: CC(=O)/C(C)=N/C=O
barrier: 69 ± 1 kcal/mol
reaction energy: -5 ± 1 kcal/mol

---

reactant: CC1=NOC1=O.CP(C)OCN
product: CP(C)OCNC1(C)NOC1=O
barrier: 36 ± 1 kcal/mol
reaction energy: -19 ± 1 kcal/mol

---

reactant: C[C@@]1([SiH3])C[C@H]1Br
product: C=CC(C)([SiH3])Br
barrier: 48 ± 2 kcal/mol
reaction energy: -8 ± 1 kcal/mol

reactant: C[C@@]1([SiH3])C[C@H]1Br
product: C/C([SiH3])=C\CBr
barrier: 48 ± 2 kcal/mol
reaction energy: -8 ± 1 kcal/mol

reactant: C[C@@]1([SiH3])C[C@H]1Br
product: C=C([SiH3])C(C)Br
barrier: 68 ± 1 kcal/mol
reaction energy: -9 ± 1 kcal/mol

reactant: C[C@@]1([SiH3])C[C@H]1Br
product: C/C([SiH3])=C(/C)Br
barrier: 68 ± 1 kcal/mol
reaction energy: -11 ± 1 kcal/mol

reactant: C[C@@]1([SiH3])C[C@H]1Br
product: CC(=[SiH2])CCBr
barrier: 71 ± 2 kcal/mol
reaction energy: 11 ± 1 kcal/mol

reactant: C[C@@]1([SiH3])C[C@H]1Br
product: Br.CC1([SiH3])C=C1
barrier: 75 ± 2 kcal/mol
reaction energy: 47 ± 1 kcal/mol

---

reactant: CC(C)[C@@H](C)[C@@](C)(O)CP
product: C=C(C)C(C)C(C)C.OP
barrier: 62 ± 1 kcal/mol
reaction energy: 9 ± 1 kcal/mol

reactant: CC(C)[C@@H](C)[C@@](C)(O)CP
product: C/C(=C/P)C(C)C(C)C.O
barrier: 67 ± 1 kcal/mol
reaction energy: 10 ± 1 kcal/mol

reactant: CC(C)[C@@H](C)[C@@](C)(O)CP
product: C=P.CC(C)[C@@H](C)[C@@H](C)O
barrier: 83 ± 1 kcal/mol
reaction energy: 24 ± 1 kcal/mol

reactant: CC(C)[C@@H](C)[C@@](C)(O)CP
product: CC(=O)C(C)C(C)C.CP
barrier: 84 ± 1 kcal/mol
reaction energy: 5 ± 1 kcal/mol

reactant: CC(C)[C@@H](C)[C@@](C)(O)CP
product: C.CC(C)C(C)C(=O)CP
barrier: 86 ± 1 kcal/mol
reaction energy: 4 ± 1 kcal/mol

reactant: CC(C)[C@@H](C)[C@@](C)(O)CP
product: CC(C)C(C)C(C)(C)OP
barrier: 99 ± 1 kcal/mol
reaction energy: -6 ± 1 kcal/mol

---

reactant: O=C=Cc1ccc(C(F)(F)F)cc1.[CH]N=O
product: FC(F)(F)c1ccc(/C=C2\OC=NO2)cc1
barrier: 17 ± 1 kcal/mol
reaction energy: -38 ± 1 kcal/mol

reactant: O=C=Cc1ccc(C(F)(F)F)cc1.[CH]N=O
product: FC(F)(F)c1ccc(C2=CON=CO2)cc1
barrier: 67 ± 1 kcal/mol
reaction energy: -26 ± 1 kcal/mol

---

reactant: NC(F)=C=C1CC1=O
product: C=C([O-])C#CC(=[NH2+])F
barrier: 13 ± 1 kcal/mol
reaction energy: 9 ± 2 kcal/mol

reactant: NC(F)=C=C1CC1=O
product: N=C(F)/C=C1/CC1=O
barrier: 45 ± 1 kcal/mol
reaction energy: -26 ± 1 kcal/mol

reactant: NC(F)=C=C1CC1=O
product: F.N=C=C=C1CC1=O
barrier: 55 ± 1 kcal/mol
reaction energy: 16 ± 1 kcal/mol

---

reactant: CC/C(N)=C\OC
product: CCC(=N)COC
barrier: 62 ± 1 kcal/mol
reaction energy: -5 ± 1 kcal/mol

reactant: CC/C(N)=C\OC
product: CC/C([NH3+])=[C-]\OC
barrier: 65 ± 1 kcal/mol
reaction energy: 61 ± 1 kcal/mol

---

reactant: N=NC(O)=S.OCC1=C(S)C1
product: OCC1(N/N=C(/O)[S-])CC1=[SH+]
barrier: 8 ± 1 kcal/mol
reaction energy: -15 ± 2 kcal/mol

reactant: N=NC(O)=S.OCC1=C(S)C1
product: OC[C@@]12C[C@]1(S)NN=C(O)S2
barrier: 8 ± 1 kcal/mol
reaction energy: -61 ± 1 kcal/mol

reactant: N=NC(O)=S.OCC1=C(S)C1
product: NN(C(O)=S)C1(S)C/C1=C\O
barrier: 19 ± 1 kcal/mol
reaction energy: -48 ± 1 kcal/mol

reactant: N=NC(O)=S.OCC1=C(S)C1
product: N=NC(O)(S)OCC1=C(S)C1
barrier: 29 ± 1 kcal/mol
reaction energy: -8 ± 1 kcal/mol

---

reactant: O=C1C(=S)[C@@H]2N[C@]12Cl
product: O=C1C([S-])=C[NH+]=C1Cl
barrier: 21 ± 2 kcal/mol
reaction energy: -18 ± 2 kcal/mol

reactant: O=C1C(=S)[C@@H]2N[C@]12Cl
product: N=C(Cl)/C=C1/SC1=O
barrier: 34 ± 2 kcal/mol
reaction energy: -23 ± 1 kcal/mol

---

reactant: CC#CN(C)S.C[BH-]1CN[NH2+]1
product: C[BH-]1[NH2+]NCC(N(C)S)=C1C
barrier: 61 ± 1 kcal/mol
reaction energy: -60 ± 1 kcal/mol

---

reactant: C=C(C)C(=C=CN)OC(C)N
product: C=C(C)C(=O)/C=C/N.CC=N
barrier: 33 ± 1 kcal/mol
reaction energy: -11 ± 1 kcal/mol

reactant: C=C(C)C(=C=CN)OC(C)N
product: C=C(C)C(=O)/C=C\N.C=CN
barrier: 41 ± 1 kcal/mol
reaction energy: -13 ± 1 kcal/mol

reactant: C=C(C)C(=C=CN)OC(C)N
product: CC(N)OC1=C(C=N)C1(C)C
barrier: 53 ± 1 kcal/mol
reaction energy: 15 ± 1 kcal/mol